Computed reactions, easiest found (gas phase, electronic energies; reactants and products apart; closed-shell steps only)

{
 "reactant": "CC1CCP1[SiH3]",
 "reactions_kj_mol": [
  {
   "product": "C/C=P/[SiH3].C=C",
   "barrier": 252,
   "reaction_energy": 128,
   "error": 9,
   "type": "retro-[2+2] cycloaddition"
  },
  {
   "product": "CCC1CP1[SiH3]",
   "barrier": 364,
   "reaction_energy": 2,
   "error": 9
  },
  {
   "product": "[SiH3]P1CCCC1",
   "barrier": 406,
   "reaction_energy": -66,
   "error": 9
  }
 ]
}

{
 "reactant": "C=C(S)C(C)=N.CN1C=C1N",
 "reactions_kj_mol": [
  {
   "product": "CC(=N)[C@@]1(S)C[NH2+][C-]2[C@H]1N2C",
   "barrier": 94,
   "reaction_energy": -86,
   "error": 3,
   "type": "[3+2] cycloaddition"
  }
 ]
}

{
 "reactant": "C=C=C/N=C\\O.S/C=C1/CN1",
 "reactions_kj_mol": [
  {
   "product": "C=C1C=N[C@@H](O)[C@H](S)[C@@]12CN2",
   "barrier": 93,
   "reaction_energy": -270,
   "error": 3,
   "type": "[4+2] cycloaddition"
  },
  {
   "product": "C=C=CN[C@@H](O)[C@H](S)C1=NC1",
   "barrier": 98,
   "reaction_energy": -82,
   "error": 3,
   "type": "addition"
  },
  {
   "product": "C=C1C=N[C@@H](O)[C@@]2(CN2)[C@@H]1S",
   "barrier": 100,
   "reaction_energy": -280,
   "error": 3,
   "type": "[4+2] cycloaddition"
  },
  {
   "product": "C=C=CN(C=O)C1(CS)CN1",
   "barrier": 139,
   "reaction_energy": -184,
   "error": 3,
   "type": "addition"
  }
 ]
}

{
 "reactant": "CC(=O)CO.OOCC1CC1",
 "reactions_kj_mol": [
  {
   "product": "CC(O)(CO)OOCC1CC1",
   "barrier": 134,
   "reaction_energy": -60,
   "error": 2,
   "type": "addition"
  },
  {
   "product": "C.O=C(CO)OOCC1CC1",
   "barrier": 296,
   "reaction_energy": -43,
   "error": 2
  }
 ]
}

{
 "reactant": "C[C@@H]1CCO[C@@H](C)N1",
 "reactions_kj_mol": [
  {
   "product": "C/C=N\\C(C)CCO",
   "barrier": 255,
   "reaction_energy": 46,
   "error": 2
  },
  {
   "product": "C=CNC(C)CCO",
   "barrier": 259,
   "reaction_energy": 60,
   "error": 2
  },
  {
   "product": "C=CCCOC(C)N",
   "barrier": 310,
   "reaction_energy": 73,
   "error": 2
  },
  {
   "product": "C=COCCC(C)N",
   "barrier": 313,
   "reaction_energy": 77,
   "error": 2
  },
  {
   "product": "C/C=N\\C(C)CC=O.[H][H]",
   "barrier": 326,
   "reaction_energy": 150,
   "error": 2,
   "type": "loss of hydrogen"
  },
  {
   "product": "C=C[C@@H](C)N[C@H](C)O",
   "barrier": 351,
   "reaction_energy": 51,
   "error": 2
  },
  {
   "product": "CC1CCOCCN1",
   "barrier": 521,
   "reaction_energy": 46,
   "error": 2
  }
 ]
}

{
 "reactant": "N=C(N)C(O)F",
 "reactions_kj_mol": [
  {
   "product": "F.N=C(N)C=O",
   "barrier": 202,
   "reaction_energy": 46,
   "error": 2,
   "type": "loss of hydrogen fluoride"
  },
  {
   "product": "N.N#CC(O)F",
   "barrier": 275,
   "reaction_energy": 83,
   "error": 2,
   "type": "loss of ammonia"
  },
  {
   "product": "NC(N)=C(O)F",
   "barrier": 303,
   "reaction_energy": 75,
   "error": 2,
   "type": "[1,3] hydrogen shift"
  },
  {
   "product": "N=C=N.OCF",
   "barrier": 443,
   "reaction_energy": 123,
   "error": 2
  }
 ]
}

{
 "reactant": "CNC1(F)CCO/C1=N\\OC",
 "reactions_kj_mol": [
  {
   "product": "C/N=C1\\CCO\\C1=N/OC.F",
   "barrier": 186,
   "reaction_energy": 65,
   "error": 3,
   "type": "loss of hydrogen fluoride"
  },
  {
   "product": "C/N=C(\\F)CCO/C=N\\OC",
   "barrier": 354,
   "reaction_energy": 51,
   "error": 3
  },
  {
   "product": "CO/N=C1\\N(C)C1(F)CCO",
   "barrier": 423,
   "reaction_energy": 165,
   "error": 3
  }
 ]
}

{
 "reactant": "NC[C@@H]1C(=O)NC(=O)[C@H]1c1ccccc1",
 "reactions_kj_mol": [
  {
   "product": "NC[C@@H]1C(=O)N=C(O)[C@H]1c1ccccc1",
   "barrier": 225,
   "reaction_energy": 66,
   "error": 4,
   "type": "[1,3] hydrogen shift"
  },
  {
   "product": "NC[C@@H]1C(O)=NC(=O)[C@H]1c1ccccc1",
   "barrier": 234,
   "reaction_energy": 74,
   "error": 4,
   "type": "[1,3] hydrogen shift"
  }
 ]
}

{
 "reactant": "C/C(N=O)=C1/[C@@H](C)[C@H]1Cl",
 "reactions_kj_mol": [
  {
   "product": "CC1=NO[C@]12[C@H](Cl)[C@@H]2C",
   "barrier": 139,
   "reaction_energy": -44,
   "error": 9,
   "type": "ring closure (ring of 4)"
  }
 ]
}

{
 "reactant": "CC(=O)O[C@@H]1C(=O)NC(=O)[C@H]1CCl",
 "reactions_kj_mol": [
  {
   "product": "CC(=O)O.O=C1C=C(CCl)C(=O)N1",
   "barrier": 188,
   "reaction_energy": 55,
   "error": 4,
   "type": "loss of acetic acid"
  },
  {
   "product": "CC(=O)O[C@@H]1C(=O)N=C(O)[C@H]1CCl",
   "barrier": 229,
   "reaction_energy": 69,
   "error": 4,
   "type": "[1,3] hydrogen shift"
  },
  {
   "product": "CC(=O)O[C@@H]1C(O)=NC(=O)[C@H]1CCl",
   "barrier": 232,
   "reaction_energy": 67,
   "error": 4,
   "type": "[1,3] hydrogen shift"
  },
  {
   "product": "C=C(O)O[C@@H]1C(=O)NC(=O)[C@H]1CCl",
   "barrier": 321,
   "reaction_energy": 113,
   "error": 4,
   "type": "[1,3] hydrogen shift"
  },
  {
   "product": "CC(=O)OCC(CCl)C(=O)N=C=O",
   "barrier": 460,
   "reaction_energy": 77,
   "error": 4
  },
  {
   "product": "CC(=O)OC(CCCl)C(=O)N=C=O",
   "barrier": 464,
   "reaction_energy": 68,
   "error": 4
  }
 ]
}

{
 "reactant": "CCC#C/C(C)=N\\CC",
 "reactions_kj_mol": [
  {
   "product": "C/C=N/C(C)=C=CCC",
   "barrier": 178,
   "reaction_energy": 9,
   "error": 3,
   "type": "[1,5] hydrogen shift"
  },
  {
   "product": "C=C.CCC#CC(C)=N",
   "barrier": 283,
   "reaction_energy": 95,
   "error": 3,
   "type": "loss of ethylene"
  },
  {
   "product": "C=NC(C)=C=C(C)CC",
   "barrier": 313,
   "reaction_energy": 19,
   "error": 3,
   "type": "[1,5] shift of a group"
  }
 ]
}

{
 "reactant": "CCC/C(CC)=C(/F)CC",
 "reactions_kj_mol": [
  {
   "product": "C=C.C=C(CC)C(F)CC",
   "barrier": 263,
   "reaction_energy": 118,
   "error": 3,
   "type": "loss of ethylene"
  },
  {
   "product": "CC=C=C(CC)CCC.F",
   "barrier": 298,
   "reaction_energy": 103,
   "error": 3,
   "type": "loss of hydrogen fluoride"
  }
 ]
}